Partners for O=C(F)CCF: lowest computed barriers found (gas phase, electronic energies; reactants and products apart; closed-shell steps only; ±0.7 kcal/mol)

- trimethylamine → CN(C)CC(=O)CCF.F (barrier 69 kcal/mol, reaction energy 4 kcal/mol)
- pyrrole → F.O=C(CCF)n1cccc1 (barrier 42 kcal/mol, reaction energy -3 kcal/mol)
- methylborane → CBOC(F)CCF (barrier 5 kcal/mol, reaction energy -47 kcal/mol)
- imidazole → FCC[C@@]1(F)O[C@H]2N=C[C@@H]1N2 (barrier 32 kcal/mol, reaction energy 18 kcal/mol)
- formic acid → O=COC(O)(F)CCF (barrier 13 kcal/mol, reaction energy -3 kcal/mol)
- hydroxyborane → OBOC(F)CCF (barrier 20 kcal/mol, reaction energy -42 kcal/mol)
- methanol → COC(=O)CCF.F (barrier 33 kcal/mol, reaction energy -11 kcal/mol)
- hydrogen bromide → F.O=C(Br)CCF (barrier 26 kcal/mol, reaction energy 2 kcal/mol)
- N,N-dimethylvinylamine → CC(O/C(F)=C\CF)N(C)C (barrier 26 kcal/mol, reaction energy 6 kcal/mol)
- phosphoric acid → O=P(O)(O)OC(O)(F)CCF (barrier 10 kcal/mol, reaction energy -5 kcal/mol)
- 1-methoxybutadiene → C/C=C\C(OC)O/C(F)=C\CF (barrier 45 kcal/mol, reaction energy 9 kcal/mol)
- cyclopentadiene → FCC[C@@]1(F)O[C@@H]2C=C[C@H]1C2 (barrier 28 kcal/mol, reaction energy 0 kcal/mol)
- ozone → FCCC1(F)OOOO1 (barrier 26 kcal/mol, reaction energy 15 kcal/mol)
- dimethylborane → CB(C)OC(F)CCF (barrier 10 kcal/mol, reaction energy -45 kcal/mol)
- vinyl alcohol → O=CCC(O)(F)CCF (barrier 24 kcal/mol, reaction energy -14 kcal/mol)
- methyl vinyl ether → COC(C)O/C(F)=C\CF (barrier 37 kcal/mol, reaction energy 3 kcal/mol)